[1,3] shift of a group, calculated (electronic energies, gas phase; closed-shell steps only)

(barrier, reaction energy; kJ/mol)
- CO/C(Cl)=C(\C)CSC → CSCC(C)(C)C(=O)Cl: 316 ± 9, -117 ± 3
- CC/C=C(/C)[BH2-]N1SN=C2C1=[NH+]N2Cl → CC/C=C(/C)[BH2-]N1SN=C2N=[NH+]C21Cl: 180 ± 9, 14 ± 4
- CC1=NNC1N=O → CC1=CNN1N=O: 105 ± 2, 34 ± 2
- CC(C)(C)[CH+]C1CC1 → [CH2+][C@H]1C[C@@H]1C(C)(C)C: 44 ± 1, 16 ± 1
- C=COC(C)=C=C=O → C=CC(=C=O)C(C)=O: 182 ± 1, -121 ± 1
- CC1SS/C1=C\O → C[C@H]1S[C@H](O)C1=S: 121 ± 9, -9 ± 2
- C/C=C(/O)CF → C=C(O)C(C)F: 283 ± 2, -19 ± 2
- Cl[CH+]C1CC1 → [CH2+][C@H]1C[C@@H]1Cl: 57 ± 1, 30 ± 1
- NCN(N)CN=O → NCN([O-])CN=[NH2+]: 209 ± 2, 29 ± 9
- CC/C(Cl)=C/CCl → C=CC(Cl)(Cl)CC: 220 ± 9, 16 ± 2
- CO/C(Cl)=C(\C)CSC → C=C(C)C(Cl)(OC)SC: 258 ± 9, 9 ± 3
- CC1=CNCC1Cl → C[C@]1(C=N)C[C@H]1Cl: 284 ± 9, 75 ± 2
- C#CC[CH+]C1CC1 → C#CC[C@H]1C[C@@H]1[CH2+]: 27 ± 1, 2 ± 1
- CC(C)(C)SC=O → CC(C)(C)OC=S: 236 ± 2, 44 ± 2
- COC(=C=C(C)C)CS → CC(C)=C(C)C(=O)CS: 279 ± 3, -137 ± 3